Easiest reactions found, calculated (gas phase, electronic energies; reactants and products apart)

Start: CCN(N)COC(F)=C=O

| product | barrier (kcal/mol) | reaction energy (kcal/mol) | kind |
|---|---|---|---|
| C[C@H]1N(N)CO[C@]1(F)C=O | 30.6 ± 0.8 | -40.4 ± 0.7 |  |
| CCN(N)[C@H]1O[C@@]1(F)C=O | 33.2 ± 0.7 | -15.2 ± 0.7 |  |
| C/C=N/COC(F)=C=O.N | 77.9 ± 0.7 | -10.0 ± 0.7 | loss of ammonia |
| C=C.NNCOC(F)=C=O | 79.1 ± 0.7 | 22.9 ± 0.7 | loss of ethylene |

* * *

Start: C=C=C1CC1=C.O=C=C1CCS1

| product | barrier (kcal/mol) | reaction energy (kcal/mol) | kind |
|---|---|---|---|
| C=C1C/C1=C1\CC(=O)C12CCS2 | 12.3 ± 0.9 | -46.9 ± 0.9 | [2+2] cycloaddition |
| C=C1C(=O)C2(CCS2)CC2=C1C2 | 30.1 ± 0.8 | -57.5 ± 0.8 | [4+2] cycloaddition |

* * *

Start: CC1(SN)ON2ON21

| product | barrier (kcal/mol) | reaction energy (kcal/mol) | kind |
|---|---|---|---|
| CC(=O)N(N=O)SN | 16.7 ± 0.6 | -86.7 ± 0.6 |  |
| C/C(SN)=[N+](/[O-])N=O | 25.1 ± 0.6 | -35.7 ± 0.6 |  |
| CC(=O)SN.N1=NO1 | 37.3 ± 2.2 | -36.4 ± 0.6 | retro-[2+2] cycloaddition |

* * *

Start: C=C=C=C(COC)OC

| product | barrier (kcal/mol) | reaction energy (kcal/mol) | kind |
|---|---|---|---|
| C=CC#CCOC.C=O | 50.8 ± 0.4 | 6.9 ± 0.4 | loss of formaldehyde |
| C=C=CC(=C)OC.C=O | 52.9 ± 0.4 | -0.8 ± 0.4 | loss of formaldehyde |
| CC#C/C(=C\OC)OC | 60.0 ± 0.4 | -7.7 ± 0.4 | [1,5] hydrogen shift |
| C=C=C(C)C(=O)COC | 64.8 ± 0.5 | -30.8 ± 0.4 | [1,3] shift of a group |
| C=C1OCC(OC)=C1C | 91.5 ± 2.0 | -48.5 ± 0.4 |  |

* * *

Start: CC(=S)NOC(C)=S

| product | barrier (kcal/mol) | reaction energy (kcal/mol) | kind |
|---|---|---|---|
| CC(=N)SSC(C)=O | 30.7 ± 2.1 | -46.9 ± 0.6 | [3,3] sigmatropic shift |
| CC(=S)O/N=C(\C)S | 31.6 ± 0.6 | 1.1 ± 0.6 | [1,3] hydrogen shift |
| C=C1NOC(C)(S)S1 | 50.2 ± 0.6 | 11.4 ± 0.6 |  |

* * *

Start: CC1CC(O)=C(N=S)C1

| product | barrier (kcal/mol) | reaction energy (kcal/mol) | kind |
|---|---|---|---|
| CC1CC(=O)/C(=N\S)C1 | 1.2 ± 0.6 | -12.2 ± 0.6 | [1,5] hydrogen shift |
| O[C@@]12C[C@@H](C/C1=N\S)C2 | 72.3 ± 2.1 | 6.4 ± 0.6 |  |
| C[C@]12C/C(=N\S)[C@@]1(O)C2 | 80.4 ± 0.7 | 25.9 ± 0.6 |  |
| CC(C)CC(=C=O)N=S | 90.1 ± 2.1 | 18.6 ± 0.6 |  |

* * *

Start: CCC(O)(S)C(C)(C)C

| product | barrier (kcal/mol) | reaction energy (kcal/mol) | kind |
|---|---|---|---|
| CCC(=S)C(C)(C)C.O | 39.7 ± 0.6 | 9.9 ± 0.6 | loss of water |
| CCC(=O)C(C)(C)C.S | 42.0 ± 0.6 | 5.8 ± 0.6 | loss of hydrogen sulfide |
| C/C=C(\O)C(C)(C)C.S | 51.8 ± 0.7 | 16.4 ± 0.6 | loss of hydrogen sulfide |
| CC(C)C.CCC(O)=S | 68.2 ± 0.7 | 5.9 ± 0.6 |  |
| CC.CC(C)(C)C(O)=S | 81.6 ± 2.1 | 4.6 ± 0.6 | loss of ethane |
| CC(C)C.CCC(=O)S | 83.5 ± 0.6 | 3.4 ± 0.6 |  |
| CC.CC(C)(C)C(=O)S | 84.0 ± 0.6 | 2.5 ± 0.6 | loss of ethane |

* * *

Start: CNC(O)CSCN

| product | barrier (kcal/mol) | reaction energy (kcal/mol) | kind |
|---|---|---|---|
| CN.NCSCC=O | 41.2 ± 0.6 | 16.8 ± 0.6 | loss of methylamine |
| C=N.CNC(O)CS | 54.5 ± 0.6 | 23.0 ± 0.6 |  |
| C/N=C\CSCN.O | 58.4 ± 0.6 | 16.9 ± 0.6 | loss of water |
| C/N=C/CSCN.O | 66.0 ± 0.6 | 13.2 ± 0.6 | loss of water |
| CNC(=O)CSCN.[H][H] | 80.8 ± 0.6 | 8.1 ± 0.6 | loss of hydrogen |